Calculated barriers for different R in [R]C=CC=O with hydroxylamine (addition) (electronic energies, gas phase; relative to separate molecules; lowest routes found; from a machine-learned potential, ±0.6 kcal/mol)

R = 2-furyl: NO.O=C/C=C/c1ccco1 → O/C=C\C(NO)c1ccco1

| R | barrier (kcal/mol) | reaction energy (kcal/mol) |
|---|---|---|
| H | 12.9 | -14.6 |
| carboxy | 15.0 | -14.8 |
| ethynyl | 18.2 | -9.9 |
| 2-furyl | 18.2 | -9.8 |
| dimethylphosphino | 20.0 | -8.8 |